Calculated relative energies of isomers, kcal/mol (electronic energies, gas phase; best shapes found)

isomer,energy
N=CCC(O)C=O,0
N/C=C/C(O)C=O,3 ± 1
NC1CC(O)=CO1,3 ± 1
N/C=C/C(O)=C\O,10 ± 1
N=CC1[C@H](O)[C@H]1O,23 ± 1
[NH2+]=C/C=C(/O)C[O-],38 ± 1

isomer,energy
CC1CN(CC(=O)Br)[SiH2]1,0
CC([SiH3])C/N=C\C(=O)Br,21 ± 1
CC1CN(/C=C(/O)Br)[SiH2]1,22 ± 1

isomer,energy
C=N/C=N/C1=C(C)OCC1,0
C=NC/N=C1\CCOC1=C,8 ± 1
C=C/C(=N\CN=C)C(=C)O,14 ± 1
C#C/C(CCO)=N/CN=C,38 ± 1
C=NC/N=C1\CC=[O+][C-]1C,44 ± 2

isomer,energy
C=C=C1C=C1C(C)=O,0
C=C1OCC=C2C=C12,5 ± 1
CC#CC=C=C1CO1,10 ± 1
CC1=C=CC#CCO1,24 ± 1